[1,3] hydrogen shift, calculated (electronic energies, gas phase; closed-shell steps only; from a machine-learned potential)

(reaction energy; kcal/mol)
- CCC(=S)/C=C\O → CCC(S)=C=CO: +30 ± 1
- C/C=C(\CC)C1=NCPC1=N → C/C=C(\CC)C1=NCP=C1N: -10 ± 1
- CO/C=N/C(=O)C(C)S → CO/C=[NH+]/C([O-])=C(/C)S: +29 ± 1
- CCN(C)/N=C(\N)C=S → C=[N+](CC)N/C(N)=C/[S-]: +43 ± 2
- CC(=C=NC1CC1)C#N → C/C(C#N)=C/N=C1CC1: +2 ± 1
- C/N=C/C(N)CN → CN/C=C(/N)CN: +5 ± 1
- C=CC(=S)COCCC → C=C=C(S)COCCC: +15 ± 1
- O=C1NBC=C(F)C1=O → O=C1C(F)=CBN=C1O: +24 ± 1
- CC[C@@]1(C)NC[C@H]1C=N → CCC1(C)NC/C1=C/N: +3 ± 1
- CC(C)(O)N1[C@@H]2CC(=O)O[C@@H]21 → CC(C)(O)N1[C@@H]2C=C(O)O[C@@H]21: +25 ± 1